Ring opening, calculated barrier and reaction energy (electronic energies, gas phase)

(barrier, reaction energy; kcal/mol)
- CC1=NC=C=CC1O → C#C/C=N\C(C)=C\O: 24 ± 1, -9 ± 1
- C[C@](CCl)(C1=CCC1)[C@H](O)F → C=CC(=C)[C@](C)(CCl)[C@H](O)F: 38 ± 1, -3 ± 1
- O=C[C@]12N[C@H](O[C@]1(F)Br)N2S → [O-]/C=C1\N[C@@H](N=[SH+])O[C@]1(F)Br: 12 ± 1, -4 ± 2
- COC1=NC1F → COC#[N+][CH-]F: 37 ± 1, 13 ± 1
- C[C@H](C1=CCCN=C1)[C@@H]1CN1 → [CH2-]/[NH+]=C\C(C)C1=CCCN=C1: 50 ± 1, 20 ± 1